Calculated barriers (electronic energies, gas phase; relative to separate molecules; closed-shell steps only)

reactant: C=CC1=N[CH:1]([CH2:2][NH2:3])[NH:4]S1
product: C=Cc1n[cH:1][n:4]s1.[CH2-:2][NH3+:3]
bonds: broken C1-C2, N4-H5; formed N3-H5
barrier: 59.2 ± 0.6 kcal/mol

reactant: C=C[C:1]1=N[CH:2]([CH2:3][NH2:4])NS1
product: C=C[CH:1]1N=[CH:2]NS1.[CH2:3]=[NH:4]
bonds: broken C2-C3, N4-H5; formed C1-H5
barrier: 65.8 ± 0.6 kcal/mol

reactant: C=CC1=[N:1]C(CN)[NH:2]S1
product: C=C[C-]1[S+]=[N:2]C(CN)[NH:1]1
bonds: broken N2-H3; formed N1-H3
barrier: 69.5 ± 0.6 kcal/mol

reactant: C=CC1=N[CH:1](CN)[NH:2][S:3]1
product: C=CC(/N=[C:1](/CN)[NH2:2])=[S:3]
bonds: broken C1-H4, N2-S3; formed N2-H4
barrier: 71.6 ± 0.7 kcal/mol

reactant: C=CC1=[N:1][CH:2](CN)NS1
product: C=CC1=[NH+:1][C-:2](CN)NS1
bonds: broken C2-H3; formed N1-H3
barrier: 79.3 ± 0.7 kcal/mol

reactant: NC[CH:2]1N=C(C=[CH2:1])SN1
product: NC[C:2]1=N/C(=C\[CH3:1])SN1
bonds: broken C2-H3; formed C1-H3
barrier: 91.5 ± 0.7 kcal/mol

reactant: C/C(S)=C/C[OH:1].CC1(F)S[C:3]1=[CH2:2]
product: C/C(S)=C/C[O:1][CH2:2][C@@H:3]1S[C@]1(C)F
bonds: broken O1-H4; formed O1-C2, H4-C3
barrier: 50.6 ± 0.8 kcal/mol

reactant: N#C[C@H]1CC[C@@:1]1([OH:2])[F:3]
product: N#CC1CC[C:1]1=[O:2].[FH:3]
bonds: broken C1-F3, O2-H4; formed F3-H4
barrier: 44.9 ± 0.6 kcal/mol

reactant: N#C[C@H:1]1CC[C@:2]1(F)[OH:3]
product: N#C[CH2:1]CC[C:2](F)=[O:3]
bonds: broken C1-C2, O3-H4; formed C1-H4
barrier: 64.2 ± 2.1 kcal/mol

reactant: N#C[C@H]1C[CH2:1][C@:2]1(F)[OH:3]
product: N#CC(C[CH3:1])[C:2](F)=[O:3]
bonds: broken C1-C2, O3-H4; formed C1-H4
barrier: 75.9 ± 0.6 kcal/mol

reactant: C/[CH:1]=C1/C=CC[CH:2]([NH2:3])[O:4]1
product: C[CH2:1]C(/C=C\C[CH:2]=[NH:3])=[O:4]
bonds: broken C2-O4, N3-H5; formed C1-H5
barrier: 44.1 ± 0.6 kcal/mol

reactant: C/C=C1/C=CC[CH:1]([NH2:2])[O:3]1
product: C/C=C(/C=C\C[CH:1]=[NH:2])[OH:3]
bonds: broken C1-O3, N2-H4; formed O3-H4
barrier: 52.6 ± 0.6 kcal/mol

reactant: O=C=C=[C:4]=C(Cl)[O:3][CH2:2][NH2:1]
product: O=C=C=[CH:4]C(Cl)=[O:3].[NH:1]=[CH2:2]
bonds: broken N1-H5, C2-O3; formed C4-H5
barrier: 25.8 ± 0.7 kcal/mol

reactant: O=[C:3]=C=C=[C:2](Cl)OC[NH2:1]
product: O=[C:3]1C#C[CH:2](Cl)OC[NH:1]1
bonds: broken N1-H4; formed N1-C3, C2-H4
barrier: 46.4 ± 0.7 kcal/mol

reactant: N[CH2:1][O:2][C:3](Cl)=C=[C:4]=C=O
product: N[CH:1]=[O:2].O=C=[CH:4]C#[C:3]Cl
bonds: broken C1-H5, O2-C3; formed C4-H5
barrier: 49.0 ± 0.7 kcal/mol

reactant: O=C=C(Br)O[PH2:3].O[C:2](CCl)=[NH:1]
product: O=C=C(Br)O[PH:3][C:2](O)(CCl)[NH2:1]
bonds: broken P3-H4; formed N1-H4, C2-P3
barrier: 40.6 ± 0.8 kcal/mol